Loss of hydrogen sulfide: 12 computed examples (gas phase, no zero-point energy; products apart; closed-shell steps only; machine-learned potential, ±0.6 kcal/mol)

barrier, reaction energy in kcal/mol
C=NCC(O)(S)Cl → C=NCC(=O)Cl.S: 50, 6
C#C[C@@H](CC)[C@@H](S)CS → C#CC(CC)C(=C)S.S: 79, 22
FC(F)(F)C1=CCCC1S → FC(F)(F)C1=CCC=C1.S: 50, 16
CCCCCC(C)S → C=CCCCCC.S: 69, 23
CC1(S)NCOC1=S → CC1=NCOC1=S.S: 41, 7
N=C1NC1S → N=C1C=N1.S: 61, 26
S[C@@H]1CCC=C1[C@@H]1CO1 → C1=CC(C2CO2)=CC1.S: 52, 18
CC(S)(S)C(=N)OC(N)=O → CC(=S)C(=N)OC(N)=O.S: 46, 14
C/C=C(/F)CC(S)COC → C/C=C(/F)C/C=C/OC.S: 73, 18
C[C@@H](S)[C@@H](O)CC#N → C=CC(O)CC#N.S: 77, 24
C[C@@H](S)C[C@](F)([SiH3])N(C)C → C=CCC(F)([SiH3])N(C)C.S: 78, 23
C[C@@]1(S)CC=C(S)[C@@]1(O)F → CC1=CC=C(S)C1(O)F.S: 71, 22